Calculated barriers (gas phase, electronic energies; relative to separate molecules; closed-shell steps only)

**CC(C)(C)OC(F)S**
1. CC(C)(C)OC=S.F; activation energy 37 ± 1 kcal/mol  (loss of hydrogen fluoride)
2. CC(C)(C)O.FC=S; activation energy 38 ± 1 kcal/mol
3. CC(C)(C)F.O=CS; activation energy 66 ± 1 kcal/mol

**C#CB(C(=C)CC)N(C)O**
1. C#CB(N=C)C(=C)CC.O; activation energy 70 ± 1 kcal/mol  (loss of water)

**CCP(N)CO.NCC(F)[SiH3]**
1. CCP(N)CO[SiH2]C(F)CN.[H][H]; activation energy 39 ± 1 kcal/mol
2. CCP(C)N.NCC(F)[SiH2]O; activation energy 69 ± 1 kcal/mol

**CCN(O)/C(CS)=N/C**
1. CCN(O)C1(NC)CS1; activation energy 31 ± 1 kcal/mol

**C=NC(C)(Cl)C#CN**
1. C/C(C#CN)=N\CCl; activation energy 27 ± 1 kcal/mol  ([1,3] shift of a group)
2. C#N.CC(Cl)=C=CN; activation energy 43 ± 1 kcal/mol  (loss of hydrogen cyanide)
3. CN1C(=C=N)C1(C)Cl; activation energy 59 ± 1 kcal/mol
4. C=NC(C)(Cl)C=C=N; activation energy 74 ± 1 kcal/mol

**C=C[C@@]1(C)O[C@H]1C**
1. C=CO/C(C)=C\C; activation energy 45 ± 1 kcal/mol
2. CC1=CCOC1C; activation energy 49 ± 2 kcal/mol  ([1,3] shift of a group)
3. C=CC(C)C(C)=O; activation energy 52 ± 2 kcal/mol
4. C=CC(=C)C(C)O; activation energy 58 ± 1 kcal/mol
5. C=CO/C(C)=C/C; activation energy 63 ± 1 kcal/mol
6. C=CC(C)(O)C=C; activation energy 64 ± 1 kcal/mol
7. C=C=C(C)C(C)O; activation energy 71 ± 1 kcal/mol